Computed reactions, easiest found (electronic energies, gas phase; reactants and products apart; closed-shell steps only; ±0.8 kcal/mol)

reaction, barrier, reaction energy (kcal/mol)
CN(C)/C=C/Oc1ccccc1.O>>CN(C)CC(O)Oc1ccccc1  56  -20
CN(C)/C=C/Oc1ccccc1.O>>CN(C)/C=C/OC1=CC=CC(O)C1  70  20
CN(C)/C=C/Oc1ccccc1.O>>CN(C)/C=C/OC1=CC=CCC1O  76  20
CN(C)/C=C/S(C)=O.O>>CN(C)C(O)[CH-][S+](C)O  28  16
CN(C)/C=C/S(C)=O.O>>CN(C)/C=C/O.CSO  56  12
CN(C)/C=C/S(C)=O.O>>CN(C)CC(O)S(C)=O  71  -8